[1,2] shift of a group, calculated barrier and reaction energy (gas phase, no zero-point energy; closed-shell steps only)

barrier, reaction energy in kcal/mol
- CSC1([N+](=O)[O-])C=C([O-])NC1=O → CSC1([O-])NC(=O)C=C1[N+](=O)[O-]: 16 ± 1, 15 ± 1
- CNC(=O)/C(C)=C1\[C]SC1=C=S → CNC(=O)/C(C)=C1\C(=S)C1=C=S: 16 ± 2, -32 ± 1
- C=C/C=C/C([O-])(O)OC → [CH2-]/C=C\C(O)C(=O)OC: 18 ± 1, 10 ± 1
- [O-]C1=C=[S+]CCO1 → O=C=C1OCCS1: 19 ± 1, -14 ± 1
- CC(=O)O/C=C/C([O-])O → CC(=O)O[CH-]C(O)C=O: 29 ± 1, 21 ± 1
- N#CC1=C(Br)S[C]C1=O → N#CC1=C(Br)SC1=C=O: 29 ± 2, -24 ± 1
- Cl[C@@]12CN[C@@H](C1)NO2 → [O-][NH+]1C2CC1(Cl)CN2: 46 ± 2, 28 ± 1
- CCP1SCNSC1(C)F → CCP1(F)=C(C)SNCS1: 50 ± 1, -2 ± 1
- O=[N+]([O-])COO → O=NOCOO: 52 ± 1, -1 ± 1
- NP1=CC=1F → NC1P=C1F: 56 ± 1, 10 ± 1
- CCN1CC[C@@H](C)[C@@H](Cl)S1 → CC[N+]1([S-])CCC(C)C1Cl: 69 ± 1, 14 ± 1
- CN/C=C/C(C)S → C[CH-][SH+]/C=C/NC: 103 ± 2, 62 ± 1